Calculated relative energies of isomers, kcal/mol (gas phase, electronic energies; best shapes found; machine-learned potential, ±0.5 kcal/mol)

CC1=NC=CCC1  0
C=C/C=N/C(=C)C  19
C=CC1CC(C)=N1  26

---

CCCC(=C=O)C(C)=O  0
CC#CC(=O)OCCC  21
CCCOC(C)=C=C=O  27
CCCOC#CC(C)=O  44

---

O=C(CO)NS  0
OC/C(O)=N\S  13
N=C(CO)OS  22
O/C=C(/O)NS  25
OC1(NS)CO1  32

---

C=NC1=NC=NC1  0
C=N/C=N\CC#N  9
C1=NCC2=NCN12  26